Computed reactions, easiest found (electronic energies, gas phase; reactants and products apart; closed-shell steps only)

reaction, barrier, reaction energy (kcal/mol)
C[C@@]12CS[C@@H]1N2.NCC1=CNC1 -> C[C@@]12CS[C@@H]1N2[C@H]1NC[C@@H]1CN | 42.3 ± 0.8 | -25.3 ± 0.8
C=C1[SiH2]C1COC -> C=CC(=C)[SiH2]OC | 16.8 ± 0.5 | -58.1 ± 0.5
C=C1[SiH2]C1COC -> C=C[SiH2]/C=C\OC | 58.1 ± 2.1 | -26.6 ± 0.5
CC(CCC=O)C(=N)F -> C[C@@H]1CC=CO[C@@]1(N)F | 41.2 ± 0.6 | -4.3 ± 0.6
CC(CCC=O)C(=N)F -> CC(C#N)CCC=O.F | 49.6 ± 0.6 | +3.4 ± 0.6
CC(CCC=O)C(=N)F -> CC(=C=N)CCC=O.F | 62.5 ± 0.6 | +31.0 ± 0.6
CC(CCC=O)C(=N)F -> CC(C/C=C/O)C(=N)F | 72.0 ± 0.6 | +8.9 ± 0.6
CC(CCC=O)C(=N)F -> C/C(CCC=O)=C(\N)F | 78.2 ± 0.7 | +12.4 ± 0.6
CC(CCC=O)C(=N)F -> N=C(F)[C@@H]1CC[C@H](O)C1 | 81.3 ± 0.6 | -3.5 ± 0.6
C=C(SCS)/C(C)=N/CC -> C=S.CC/N=C(\C)C(C)=S | 30.1 ± 0.8 | +18.4 ± 0.7
CN1CC(SC#CO)CN1 -> CN1CC([S+]=C=CO)C[N-]1 | 39.1 ± 0.7 | +23.8 ± 2.1
CN1CC(SC#CO)CN1 -> CN1CC=CN1.OC=C=S | 42.7 ± 0.7 | +10.4 ± 0.7
CN1CC(SC#CO)CN1 -> CN1C=CCN1.OC=C=S | 50.0 ± 0.7 | +9.6 ± 0.7
CN1CC(SC#CO)CN1 -> CN1CC([S+]=C=C[O-])CN1 | 57.1 ± 0.7 | +8.7 ± 0.7
CN1CC(SC#CO)CN1 -> CNCC(C=N)SC#CO | 67.9 ± 2.1 | -10.4 ± 0.7
CN1CC(SC#CO)CN1 -> C=NCC(CN)SC#CO | 69.5 ± 0.7 | -11.4 ± 0.7
O/C(C=S)=C(\Cl)CS -> O/C(=C/S)C1(Cl)CS1 | 28.1 ± 0.6 | +8.7 ± 0.6
O/C(C=S)=C(\Cl)CS -> OC(=C/S)/C(Cl)=C\S | 33.7 ± 0.6 | +8.2 ± 0.6
O/C(C=S)=C(\Cl)CS -> O=C1[C@@H](S)[C@]1(Cl)CS | 34.9 ± 0.6 | +25.1 ± 0.6
O/C(C=S)=C(\Cl)CS -> C=C(Cl)/C(O)=C\SS | 35.2 ± 0.6 | +4.5 ± 0.6
O/C(C=S)=C(\Cl)CS -> OC1=CSC1(Cl)CS | 35.7 ± 2.1 | +9.6 ± 0.6
O/C(C=S)=C(\Cl)CS -> OC1=C(Cl)CSSC1 | 50.1 ± 0.7 | -18.0 ± 0.6
O/C(C=S)=C(\Cl)CS -> OC1=CSSCC1Cl | 54.6 ± 0.6 | -15.0 ± 0.6
C=C1CC(N)(O)N1 -> C=C(N)CC(N)=O | 27.3 ± 0.5 | -30.6 ± 0.5
C=C1CC(N)(O)N1 -> CC(=N)CC(N)=O | 27.9 ± 0.5 | -34.3 ± 0.5
C=C1CC(N)(O)N1 -> C=C(N)CC(=N)O | 38.1 ± 0.5 | -17.7 ± 0.5
C=C1CC(N)(O)N1 -> CC(=N)CC(=N)O | 43.0 ± 0.5 | -20.8 ± 0.5
C=C1CC(N)(O)N1 -> C=C(C)NC(N)=O | 44.5 ± 0.5 | -33.7 ± 0.5
C=C1CC(N)(O)N1 -> C=C1CC(N)=N1.O | 50.6 ± 0.5 | +10.2 ± 0.5
C=C=NSC=O.C[C@@]1(N)O[C@@H]1N -> C=C(N=S=C[O-])[NH2+][C@]1(C)O[C@@H]1N | 16.9 ± 0.8 | +4.6 ± 0.8
CN1C=C(C#N)N1C -> C/N=C(C#N)/C=N/C | 21.9 ± 0.6 | -35.2 ± 0.6
C[C@@H]1C[C@@]1(S)Cl.N=C=CC(S)Br -> C[C@@H]1CC(=N)[C@@H]([C@@H](S)Br)[C@@]1(S)Cl | 57.7 ± 0.9 | -59.1 ± 0.8
C[C@@H]1N[C@@](C)(N)NO[C@H]1C -> C[C@@H]1N[C@@](C)([NH3+])[N-]O[C@H]1C | 56.6 ± 0.7 | +52.7 ± 0.7
C[C@@H]1N[C@@](C)(N)NO[C@H]1C -> CC1NC(C)(N)[NH+]([O-])C1C | 61.8 ± 2.1 | +11.6 ± 0.7
NNCCNO.S=C=NCCCl -> NNCCN(O)C(=S)NCCCl | 64.9 ± 0.9 | -27.1 ± 0.8